Easiest reactions found, calculated (gas phase, electronic energies; products apart; machine-learned potential)

C=CC1=CCNC1

| product | barrier (kcal/mol) | reaction energy (kcal/mol) |
|---|---|---|
| C1=C2CNCC2C1 | 51 ± 1 | +23 ± 1 |
| C/C=C1\C=CNC1 | 81 ± 1 | -6 ± 1 |

C=CC1=CC(=O)N=N1

| product | barrier (kcal/mol) | reaction energy (kcal/mol) |
|---|---|---|
| C#CC=C.N#N.[C-]#[O+] | 31 ± 1 | -15 ± 1 |
| O=C1N=NC2=CCC12 | 54 ± 1 | +29 ± 1 |
| C=CC1=C=C(O)N=N1 | 89 ± 1 | +64 ± 1 |
| C=C=C1C=C(O)N=N1 | 116 ± 1 | +15 ± 1 |

COC1=CC(C)(S)CCS1

| product | barrier (kcal/mol) | reaction energy (kcal/mol) |
|---|---|---|
| CO[C@]12C[C@](C)(CCS1)S2 | 41 ± 1 | +2 ± 1 |
| COC1=[S+]CCC(C)([S-])C1 | 46 ± 1 | +42 ± 2 |
| C=CC(C)(S)/C=C(\S)OC | 78 ± 2 | +26 ± 1 |
| CCS/C(=C\C(C)=S)OC | 86 ± 1 | +14 ± 1 |